[1,3] hydrogen shift: 15 computed examples (electronic energies, gas phase; closed-shell steps only; ±0.6 kcal/mol)

barrier, reaction energy in kcal/mol
CC(O)C(O)=C=CN | CC(O)/C(O)=C\C=N | 44 | -19
C=CC(=O)CC(=O)F | C=C/C(O)=C\C(=O)F | 57 | 2
O=C(CF)CC(=O)B(O)O | O=C(/C=C(/O)B(O)O)CF | 59 | -7
O=CCC(=O)c1ccncc1 | O=C/C=C(\O)c1ccncc1 | 59 | -5
COC(=O)CC(=O)S(C)(=O)=O | CO/C(O)=C/C(=O)S(C)(=O)=O | 59 | 6
C#CCC(=O)CC(=O)CO | C#CCC(=O)/C=C(\O)CO | 62 | -1
COCC(=O)CC(=O)F | COC/C(O)=C/C(=O)F | 62 | 0
N#CC(=O)CC(=O)Br | N#C/C(O)=C\C(=O)Br | 63 | 3
O=CCC(=O)c1ccco1 | O=C(/C=C/O)c1ccco1 | 63 | 2
N#CCC(=O)CC(=O)CCl | N#C/C=C(/O)CC(=O)CCl | 64 | 4
C#CCC(=O)CC=O | C#C/C=C(/O)CC=O | 64 | 4
CNC1COCO1 | C[NH2+]C1[CH-]OCO1 | 70 | 67
O=C=C1C(=O)COCC1=S | O=C=C1C(=S)COC=C1O | 72 | 14
C=C(C)OCC(C)=O | C=C(C)O/C=C(\C)O | 73 | 12
C/C(F)=C\Br | C=C(F)CBr | 87 | 0